Calculated reaction energies (gas phase, no zero-point energy; relative to separate molecules; products apart, ions in contact; closed-shell steps only; from a machine-learned potential)

O=C1[C@H:1]2[CH:2]([F:3])[C@H:4]12>>O=C1[CH:1]([F:3])[CH:2]=[CH:4]1
broken C1-C4, C2-F3; formed C1-F3
energy change -18.5 ± 0.4 kcal/mol

O=[C:1]1[C@H:2]2[CH:3](F)[C@H:4]12>>O=[C:1]=[CH:4]/[CH:2]=[CH:3]/F
broken C1-C2, C3-C4
energy change -21.5 ± 0.4 kcal/mol

O=[C:1]1[C@H:2]2[CH:3](F)[C@H:4]12>>O=[C:1]=[CH:4]/[CH:2]=[CH:3]\F
broken C1-C2, C3-C4
energy change -23.6 ± 0.4 kcal/mol

FC1[C@@H]2C(=[O:1])[C@@H:2]12>>F[C@H]1[C@@H]2C([OH:1])=[C:2]12
broken C2-H3; formed O1-H3
energy change 39.0 ± 0.4 kcal/mol

FC1[C@@H]2C(=[O:1])[C@@H:2]12>>F[C@@H]1[C@@H]2C([OH:1])=[C:2]21
broken C2-H3; formed O1-H3
energy change 39.0 ± 0.4 kcal/mol

* * *

CC[CH:1](C(C)=[S:4])[O:2][CH3:3]>>CC/[CH:1]=C(/C)[SH:4].[O:2]=[CH2:3]
broken C1-O2, C3-H5; formed S4-H5
energy change 13.2 ± 0.6 kcal/mol

CC[CH:1](OC)C(C)=[S:2]>>CC/[C:1](OC)=C(/C)[SH:2]
broken C1-H3; formed S2-H3
energy change 2.6 ± 0.6 kcal/mol

CO[CH:2]([CH2:1]C)[C:3](C)=S>>CO/[CH:2]=[CH:1]\C.C[CH:3]=S
broken C1-H4, C2-C3; formed C3-H4
energy change 27.1 ± 0.6 kcal/mol

CO[CH:2]([CH2:1]C)[C:3](C)=S>>CO/[CH:2]=[CH:1]/C.C[CH:3]=S
broken C1-H4, C2-C3; formed C3-H4
energy change 25.7 ± 0.6 kcal/mol

CC(=S)[CH:2]([CH2:1]C)[O:3]C>>CC(=S)/[CH:2]=[CH:1]/C.C[OH:3]
broken C1-H4, C2-O3; formed O3-H4
energy change 12.6 ± 0.6 kcal/mol

* * *

C[N:1](C1=[CH:4]CSC1)[CH2:2][NH2:3]>>C/[N:1]=C1/CSC[CH2:4]1.[CH2:2]=[NH:3]
broken N1-C2, N3-H5; formed C4-H5
energy change 19.1 ± 0.6 kcal/mol

C[N:1](C1=CCSC1)[CH2:2]N>>C[N-:1]C1=CCSC1.[NH2+]=[CH2:2]
broken N1-C2
energy change 65.9 ± 2.1 kcal/mol

CN(CN)C1=C[CH2:1][S:2][CH2:3]1>>CN(CN)C(/C=[CH:1]\[SH:2])=[CH2:3]
broken C1-H4, S2-C3; formed S2-H4
energy change 15.8 ± 0.6 kcal/mol

* * *

C/[N+:1](=C/c1cccs1)[C:3](C)(C)[CH3:2]>>C/[NH+:1]=C/c1cccs1.C[C:3](C)=[CH2:2]
broken N1-C3, C2-H4; formed N1-H4
energy change 8.5 ± 0.9 kcal/mol

* * *

CC[C@:1]1([NH:2]C)C[C@H:3]1C=[O:4]>>CC/[C:1](C/[CH:3]=C\[OH:4])=[N:2]/C
broken C1-C3, N2-H5; formed O4-H5
energy change -2.5 ± 0.6 kcal/mol

CC[C@]1(NC)C[C@H:1]1C=[O:2]>>CCC1(NC)C/[C:1]1=C\[OH:2]
broken C1-H3; formed O2-H3
energy change 21.1 ± 0.6 kcal/mol

* * *

C1C(N=[O:3])=[CH:4]1.FC[C:1]1=[CH:2]OC1>>FC[C@:1]12CO[C@H:2]1[C@H:4]1CC1=N[O:3]2
formed C1-O3, C2-C4
energy change -66.6 ± 0.8 kcal/mol